Calculated barriers (electronic energies, gas phase; relative to separate molecules; ±0.4 kcal/mol)

**Br.N#CF**

| product | barrier (kcal/mol) |
|---|---|
| N=C(F)Br | 33.9 |
| F.N#CBr | 58.5 |

---

**CNC.N#CN**

| product | barrier (kcal/mol) |
|---|---|
| CN(C)C(=N)N | 40.3 |
| CNCNC#N.[H][H] | 71.5 |